Calculated barriers (gas phase, electronic energies; relative to separate molecules; closed-shell steps only)

Start: N=C(Br)OCO.S=NCCl
1. NC(Br)(OCO)S/N=C\Cl; barrier 101 ± 9 kJ/mol  (addition)
2. NC(Br)(OCO)S/N=C/Cl; barrier 119 ± 9 kJ/mol  (addition)
3. N=C(Br)OC[O-].S=[NH+]CCl; barrier 163 ± 9 kJ/mol  (hydrogen transfer between molecules)


Start: N[C@@]1(F)OC[C@H]2ON21
1. F.N=C1OCC2ON12; barrier 185 ± 2 kJ/mol  (loss of hydrogen fluoride)
2. N=C(F)N1OC1CO; barrier 254 ± 2 kJ/mol


Start: BO.COCCOCOC
1. COC.COCCOBO; barrier 187 ± 3 kJ/mol
2. COBO.COCCOC; barrier 198 ± 3 kJ/mol
3. BOCOC.COCCO; barrier 222 ± 3 kJ/mol
4. CCOC.COCOBO; barrier 249 ± 3 kJ/mol
5. BOC.COCOCCO; barrier 311 ± 3 kJ/mol